Computed reactions, easiest found (gas phase, no zero-point energy; products apart; machine-learned potential)

product, barrier, reaction energy (kJ/mol)

CC1(N)C=CC=NC1=O
C/C(N)=C\C=C/N=C=O	114 ± 3	-10 ± 3  (ring opening)
C/C(N)=C/C=C\N=C=O	136 ± 3	-12 ± 3  (ring opening)
Cn1cccc(N)c1=O	194 ± 3	-109 ± 3  ([1,5] shift of a group)
C[C@]12N[C@H]1C=CNC2=O	219 ± 3	3 ± 3
C[C@]12N[C@H]1CC=NC2=O	276 ± 3	44 ± 3
N[C@]12C[C@H]1C=CNC2=O	290 ± 3	-22 ± 3
C=C(N)/C=C\CN=C=O	313 ± 3	29 ± 3
C=C(C)C(O)=C=C=C=O
CC1=C(O)C#CC(=O)C1	132 ± 2	15 ± 2  (ring closure (ring of 6))
C=C(C)C(=O)C1=CC1=O	178 ± 9	-38 ± 2
C=C(C)C(=O)C1=C=C1O	214 ± 2	103 ± 2
C=C(C#N)C(C)(F)OC
C/C(F)=C(/C)C#N.C=O	205 ± 3	56 ± 3  (loss of formaldehyde)
C/C(F)=C(\C)C#N.C=O	224 ± 3	66 ± 3  (loss of formaldehyde)
C=C(C#N)C(=C)OC.F	230 ± 3	66 ± 3  (loss of hydrogen fluoride)
CO/C(C)=C(/C#N)CF	241 ± 3	24 ± 3  ([1,3] shift of a group)
C=C(C#N)C(C)=O.CF	327 ± 3	44 ± 3  (loss of fluoromethane)
CC[C@]1(C#N)O[C@]1(C)F	355 ± 3	9 ± 3
C=C(F)OC.C=C=C=N	370 ± 3	287 ± 3
C=C1C(=N)COC1(C)F	400 ± 3	-14 ± 3
CC(=S)C1(P)CO1
CC(=S)C(P)C=O	195 ± 9	-96 ± 2
CC(=S)C(=P)CO	196 ± 2	-65 ± 2
C=C(S)C1(P)CO1	254 ± 2	20 ± 2  ([1,3] hydrogen shift)
C/C(S)=C(\P)C=O	303 ± 9	-102 ± 2